Calculated relative energies of isomers, kcal/mol (gas phase, no zero-point energy; best shapes found; from a machine-learned potential)

NOC1=CC/C1=N/[SiH3]  0.0
NOC1=C(/C=N\[SiH3])C1  32.2 ± 0.6
NO/C(C[SiH3])=C1C=N\1  43.5 ± 0.6
C=C(ON)C1=CN1[SiH3]  53.1 ± 0.6

O=C(Br)C1CCC(O)=N1  0.0
CCC(=O)N=C=C(O)Br  47.9 ± 0.6
CCC(O)=[N+]=C=C([O-])Br  51.6 ± 0.6
C/C=C(\O)N=C=C(O)Br  61.3 ± 0.7
[C-]#[N+]C(O)(CC)O[C]Br  86.7 ± 0.6

COCN(C)C=O  0.0
CN(C)C(O)C=O  8.6 ± 0.5
C/N=C(\O)COC  9.5 ± 0.5
C/N=C/C(O)OC  13.6 ± 0.5
CNC(C=O)OC  17.6 ± 0.5
C=NC(O)COC  20.1 ± 0.5
C=NC(CO)OC  20.5 ± 0.5
CO[C@@H]1[C@@H](O)N1C  35.4 ± 0.5
CO/C=[N+](/C)[CH-]O  59.9 ± 0.5

C[C@@H]1N=C2NC[C@]2(Cl)SN1  0.0
C[C@H]1NS[C@@]2(Cl)CN=C2N1  1.4 ± 0.7
C=C(Cl)SNC(C)N=C=N  4.5 ± 0.7
C/C=N/SC1(Cl)CNC1=N  6.6 ± 0.7
C=CNSC1(Cl)CNC1=N  11.2 ± 0.7
CC1NSC2=C(NC2)N1Cl  39.2 ± 0.7

C=C(C#CC)C=N  0.0
CC#CC(C)=C=N  8.6 ± 0.5
CC#CC1=C(N)C1  31.4 ± 0.5
CC=C=C1CC1=N  32.1 ± 0.5
C=C([C]N)C#CC  36.5 ± 0.5
CC=C=C1C=C1N  40.1 ± 0.5
CC#C[C@@]12C[C@@H]1N2  44.2 ± 0.5

CC/N=C(/C)C(=C=S)CC  0.0
C=C(NCC)C(=C=S)CC  2.1 ± 0.7
CCN/C(C)=C1\C(=S)C1C  14.1 ± 0.7

CC1=C(O)COCC1  0.0
CC1=C(O)COC1C  0.2 ± 0.3
C=C/C(C)=C(/O)CO  7.8 ± 0.3
COCCC(C)=C=O  17.4 ± 0.3